Isomers by computed energy, kJ/mol (gas phase, no zero-point energy; best shapes found; ±2 kJ/mol)

isomer,energy
FB1CC=CCC1,0
FCB1C=CCC1,192
FC1C=CBCC1,204
C=C1BCCC1F,232
F[C@H]1CCB2C[C@H]21,320
FC1CC=BCC1,324

---

isomer,energy
FCC1=CC(=S)CN1,0
N/C=C(/S)C#CCF,144
NCC(=S)C#CCF,173
C=C=C(F)C(=S)CN,176
FCC1=C=C(S)CN1,208
FCC#CC1(S)CN1,242
C=C=C=C(CN)SF,256

---

isomer,energy
O=NOc1cccnc1Br,0
O=[N+]([O-])c1cccnc1Br,21
[O-][N+]1=C2C=CC=NC2(Br)O1,216
[O-][N+]1=C2C(Br)=NC=CC2O1,227

---

isomer,energy
CC/C(C=O)=C(\C)N,0
CC(=N)[C@H]1CC[C@@H]1O,81
C/C(N)=C1\CCC1O,97